Easiest reactions found, calculated (electronic energies, gas phase; products apart; ±0.03 eV)

**C=C(C)C/C(=N\C)OC**
1. C=NC1(OC)CC1(C)C; ΔE = 0.77 eV, barrier 2.09 eV
2. C/N=C(/OC)[C@@H]1C[C@H]1C; ΔE = 0.25 eV, barrier 3.27 eV
3. C=C(C)C=C=NC.CO; ΔE = 1.40 eV, barrier 3.38 eV
4. C=C(NC)OC.C=C=C; ΔE = 2.13 eV, barrier 3.49 eV
5. C/N=C1\CC(C)CCO1; ΔE = -0.59 eV, barrier 4.87 eV
**C/N=C(\COC(F)(F)F)OC**
1. CN(C)C(=O)COC(F)(F)F; ΔE = -0.76 eV, barrier 2.38 eV
2. C/N=C(\CF)OC.O=C(F)F; ΔE = 0.52 eV, barrier 3.16 eV
3. C=NC(=C)OC.OC(F)(F)F; ΔE = 0.76 eV, barrier 3.24 eV
4. CN=C=COC(F)(F)F.CO; ΔE = 1.79 eV, barrier 3.44 eV
**C/N=C(\CC(=O)O)OC**
1. C=C(NC)OC.O=C=O; ΔE = 0.21 eV, barrier 1.62 eV